Computed reactions and their energies (electronic energies, gas phase; relative to separate molecules; products apart, ions in contact; closed-shell steps only; machine-learned potential)

Start: S[C@@]12C[C@@H]1S2

| product | reaction energy (kJ/mol) |
|---|---|
| C=CC(=S)S | -132 ± 1 |
| C=C(S)C=S | -118 ± 1 |
| S=C1CC1S | -26 ± 1 |


Start: O=NOC[C@@H]1C[SiH2]NO[C@@H]1S

| product | reaction energy (kJ/mol) |
|---|---|
| N=O.O=C[C@@H]1C[SiH2]NO[C@@H]1S | +58 ± 9 |


Start: BC1CC(=N)C1.CC=C=S

| product | reaction energy (kJ/mol) |
|---|---|
| CC(BC1CC(=N)C1)C=S | -143 ± 3 |
| BC1C=C(NS/C=C\C)C1 | -37 ± 3 |
| C=CC(=S)[C@]12C[C@H]([BH2-][NH2+]1)C2 | -193 ± 3 |


Start: CC(C)C(O)C(=O)F

| product | reaction energy (kJ/mol) |
|---|---|
| CC(C)C=O.F.[C-]#[O+] | +88 ± 2 |
| CC(C)C(O)=C=O.F | +167 ± 2 |
| CC(C)/C(O)=C(\O)F | +97 ± 2 |
| CC(C)C(F)C(=O)O | -16 ± 2 |
| CCC.O=CC(=O)F | +103 ± 2 |


Start: CCSCN(CC)C(C)O

| product | reaction energy (kJ/mol) |
|---|---|
| CC=O.CCNCSCC | +57 ± 3 |
| C.CCSCN(C=O)CC | -26 ± 3 |
| CCN(CCCS)C(C)O | +16 ± 3 |
| C=S.CCN(CC)C(C)O | +118 ± 3 |


Start: C[SiH]1SC1=O.ClC1=NNN1Cl

| product | reaction energy (kJ/mol) |
|---|---|
| C[SiH]([S-])C#[O+].N=N/C(Cl)=N/Cl | -119 ± 3 |


Start: C=C1CCOC1S

| product | reaction energy (kJ/mol) |
|---|---|
| C=C(C=S)CCO | +22 ± 2 |
| SCC1=COCC1 | -5 ± 2 |
| C[C@@]12CCO[C@@H]1S2 | -30 ± 2 |
| S[C@@]12CCO[C@@H]1C2 | +48 ± 2 |
| C=C(C=O)CCS | -15 ± 2 |
| C/C(=C/S)CC=O | -12 ± 2 |
| C/C(=C\S)CC=O | -10 ± 2 |
| C=CCCOC=S | +23 ± 2 |
| C=CC(=C)C(O)S | +31 ± 2 |


Start: C[C@@H]1CO[C@H](CF)O1

| product | reaction energy (kJ/mol) |
|---|---|
| C=CCOC(O)CF | +50 ± 2 |
| CC(CO)O/C=C/F | +77 ± 2 |
| C[C@@H]1COC[C@H](F)O1 | -12 ± 2 |
| C=C1OCC(C)O1.F | +25 ± 2 |
| CC(O)CO/C=C/F | +72 ± 2 |
| CC(C)=O.O=CCF | +29 ± 2 |
| CC(C=O)OCCF | +31 ± 2 |
| C1C[C@H]2OC[C@@H]1O2.F | -1 ± 2 |


Start: C/[O+]=C/CC(=O)O

| product | reaction energy (kJ/mol) |
|---|---|
| C/C=[O+]/C.O=C=O | -68 ± 1 |
| COCC1OC1=[OH+] | +182 ± 1 |
| C/[O+]=C(/C)C(=O)O | +11 ± 1 |
| CO/C=C/C#[O+].O | +19 ± 1 |


Start: N[C@@H](O)/C=C(\Br)[C@H](S)Cl

| product | reaction energy (kJ/mol) |
|---|---|
| Cl.NC(O)/C=C(\Br)C=S | +45 ± 3 |
| N.O=C/C=C(\Br)C(S)Cl | +56 ± 3 |
| NC(O)/C=C(\Br)[CH-][SH+]Cl | +115 ± 3 |
| N=C/C=C(\Br)C(S)Cl.O | +48 ± 3 |
| N[C@@H](O)/C=C(/Cl)[C@@H](S)Br | +4 ± 3 |
| N[C@@H](O)C[C@@]1(Br)S[C@@H]1Cl | -6 ± 3 |
| NC=C=C(Br)C(S)Cl.O | +110 ± 3 |


Start: COCOC(=[NH2+])CC1CCC1

| product | reaction energy (kJ/mol) |
|---|---|
| C=C.C=CCC(=[NH2+])OCOC | +80 ± 3 |


Start: C=C(CF)SSN=O

| product | reaction energy (kJ/mol) |
|---|---|
| O=NCC1(CF)SS1 | +10 ± 2 |
| ON1C/C(=C\F)SS1 | -15 ± 2 |
| FCC(=S)CON=S | +73 ± 2 |
| F/C=C1/CONSS1 | +2 ± 2 |